Easiest reactions found, calculated (electronic energies, gas phase; relative to separate molecules; products apart, ions in contact; closed-shell steps only)

# C1=CP2CN2C1.C[C@]12C[C@H]1SN2

| product | barrier (kcal/mol) | reaction energy (kcal/mol) |
|---|---|---|
| C1=P2=[N+](CC1)C2.C[C@]12C[C@H]1S[N-]2 | 43 ± 2 | 38 ± 2 |

# C=C1[CH-][N+]#CC1.OC1N=COO1

| product | barrier (kcal/mol) | reaction energy (kcal/mol) |
|---|---|---|
| C=C1C=N[C@H](O[C@H]2N=COO2)C1 | -2 ± 2 | -79 ± 2 |

# C=C(C)CNC(=C)O

| product | barrier (kcal/mol) | reaction energy (kcal/mol) |
|---|---|---|
| C=C(C)CN.C=C=O | 38 ± 1 | 17 ± 1 |
| C=C(C)CCC(=N)O | 38 ± 1 | -17 ± 1 |
| C=C(C)C[NH2+]C(=C)[O-] | 39 ± 1 | 19 ± 1 |
| C=C(C)CNC(C)=O | 42 ± 1 | -25 ± 1 |
| C=C=NCC(=C)C.O | 64 ± 1 | 23 ± 1 |
| CC1(C)CN=C(O)C1 | 66 ± 1 | -30 ± 1 |

# C[C@]1(N)[C@H]2CC[C@H]21

| product | barrier (kcal/mol) | reaction energy (kcal/mol) |
|---|---|---|
| C=CC(C)(N)C=C | 60 ± 2 | -9 ± 1 |
| CC(=N)C1CCC1 | 63 ± 1 | -15 ± 1 |
| CC(N)C1=CCC1 | 66 ± 2 | -5 ± 1 |
| C=C(N)C1CCC1 | 71 ± 1 | -11 ± 1 |
| C=C1[C@@H]2CC[C@H]12.N | 75 ± 1 | 28 ± 1 |

# Br/C=C1/C2CCCSN1CC2

| product | barrier (kcal/mol) | reaction energy (kcal/mol) |
|---|---|---|
| S=CCCC1CCN=C1CBr | 40 ± 1 | -4 ± 1 |
| C=CCC1CCN(S)/C1=C\Br | 83 ± 1 | 17 ± 1 |
| Br[C@H]1CC[C@H]2CCN=C21.C=S | 83 ± 2 | 12 ± 1 |

# C=CC(=C)SC(C)(C)C

| product | barrier (kcal/mol) | reaction energy (kcal/mol) |
|---|---|---|
| C=C(C)C.C=CC(C)=S | 46 ± 1 | 17 ± 1 |
| C=C1SC(C)(C)CC1C | 63 ± 2 | -21 ± 1 |
| C=CC(=S)CC(C)(C)C | 67 ± 2 | -4 ± 1 |
| [CH-]=C(C=C)[SH+]C(C)(C)C | 80 ± 1 | 80 ± 1 |